Calculated reaction energies (gas phase, no zero-point energy; products apart; ±0.5 kcal/mol)

{"reactant": "C=C/C(=C\\O)SP", "reactions_kcal_mol": [{"product": "C/C=C(\\C=O)SP", "reaction_energy": -7, "type": "[1,5] hydrogen shift"}, {"product": "C=CC(=S)C(O)P", "reaction_energy": 9, "type": "[1,3] shift of a group"}, {"product": "OC1CC=C1SP", "reaction_energy": 9, "type": "ring closure (ring of 4)"}, {"product": "C=CC(=S)C=O.P", "reaction_energy": 25}]}